Computed reactions, easiest found (gas phase, no zero-point energy; products apart; closed-shell steps only; machine-learned potential)

reactant: C=C(C)C(N)(O)CO
product: C=C(C)C(=O)CO.N
barrier: 1.71 ± 0.02 eV
reaction energy: 0.21 ± 0.02 eV

reactant: C=C(C)C(N)(O)CO
product: C=O.CC(C)=C(N)O
barrier: 1.89 ± 0.02 eV
reaction energy: 0.80 ± 0.02 eV

reactant: C=C(C)C(N)(O)CO
product: C=C(C)C(=N)CO.O
barrier: 2.42 ± 0.02 eV
reaction energy: 0.45 ± 0.02 eV

reactant: C=C(C)C(N)(O)CO
product: C[C@@H]1COC[C@]1(N)O
barrier: 3.40 ± 0.02 eV
reaction energy: -0.28 ± 0.02 eV

reactant: C=C(C)C(N)(O)CO
product: C=C(C)C(N)O.C=O
barrier: 4.33 ± 0.02 eV
reaction energy: 0.99 ± 0.02 eV

---

reactant: C[C@@H](N)[C@H]1CC(=S)C[C@H](O)C1
product: C=C(O)C[C@H](CC=S)[C@@H](C)N
barrier: 2.58 ± 0.03 eV
reaction energy: 1.04 ± 0.03 eV

reactant: C[C@@H](N)[C@H]1CC(=S)C[C@H](O)C1
product: C=C1C[C@H]([C@@H](C)N)C[C@@H](O)S1
barrier: 2.98 ± 0.03 eV
reaction energy: 0.17 ± 0.03 eV

reactant: C[C@@H](N)[C@H]1CC(=S)C[C@H](O)C1
product: C[C@@H](N)[C@@H]1C=CCC(=S)C1.O
barrier: 3.22 ± 0.03 eV
reaction energy: 0.58 ± 0.03 eV

reactant: C[C@@H](N)[C@H]1CC(=S)C[C@H](O)C1
product: C.N=C[C@H]1CC(=S)C[C@H](O)C1
barrier: 4.00 ± 0.09 eV
reaction energy: 0.70 ± 0.03 eV

reactant: C[C@@H](N)[C@H]1CC(=S)C[C@H](O)C1
product: CC(=S)C[C@@H](CC=O)[C@@H](C)N
barrier: 4.04 ± 0.03 eV
reaction energy: 0.46 ± 0.03 eV